NCc1ccc(Cl)cc1 with 6 partners: lowest calculated barriers found (electronic energies, gas phase; relative to separate molecules; ±0.9 kcal/mol)

barrier and reaction energy in kcal/mol
formic acid → OC(O)NCc1ccc(Cl)cc1   33.5   -2.0
1,3-butadiene → C=C[C@@H]1C[C@]2(CN)C=C[C@@]1(Cl)C=C2   35.0   +3.8
cyclopentadiene → NCC1=C[C@@H]2[C@@H]3C=C[C@@H](C3)[C@]2(Cl)C=C1   35.5   +1.2
furan → NCC1=CC=C(Cl)[C@@H]2[C@H]1[C@@H]1C=C[C@H]2O1   37.2   +16.3
methylborane → CBC1C=C(CN)CC=C1Cl   39.4   -2.6
dimethylborane → CB(C)C1C=C(CN)CC=C1Cl   39.9   -2.8